Calculated relative energies of isomers, eV (electronic energies, gas phase; best shapes found; from a machine-learned potential, ±0.02 eV)

| isomer | energy |
|---|---|
| C=C1CCSCN1 | 0.00 |
| SCCC1=NCC1 | 0.70 |
| C1CC2(CCS2)N1 | 0.80 |